Isomers by computed energy, kJ/mol (gas phase, no zero-point energy; best shapes found; machine-learned potential, ±3 kJ/mol)

CC/C(F)=C(/C)C(C)=O  0
CCC1(F)C=C(C)OC1  1
CCC(F)=C=C(C)OC  155